Calculated reaction energies (electronic energies, gas phase; products apart; closed-shell steps only; ±0.8 kcal/mol)

reaction, reaction energy (kcal/mol)
C=C1N[C@H](CC)O[C@]1(N)CC>>C=C(NC(O)CC)C(=N)CC,5.4
N#CC1(N)CC(=O)SCC[SiH2]1>>C=C(O)SCC[SiH2]C(=N)C#N,28.2
N#CC1(N)CC(=O)SCC[SiH2]1>>C=C[SiH2]C(N)(C#N)CC(O)=S,16.2
N#CC1(N)CC(=O)SCC[SiH2]1>>N#CC(N)(C=C=O)[SiH2]CCS,23.6
N#CC1(N)CC(=O)SCC[SiH2]1>>C=C[SiH2]C(N)(C#N)CC(=O)S,13.1
N#CC1(N)CC(=O)SCC[SiH2]1>>C=C(O)SCC/[SiH]=C(/N)C#N,42.8
C[C@H]1CC(C#N)=N[C@H](C)O1>>C=C(C#N)/N=C/C.CC=O,26.6
C[C@H]1CC(C#N)=N[C@H](C)O1>>C/C=C/C(C#N)=N\C(C)O,13.2
C[C@H]1CC(C#N)=N[C@H](C)O1>>C=CC/C(C#N)=N\C(C)O,19.6
C[C@H]1CC(C#N)=N[C@H](C)O1>>C[C@H]1CC(=C=N)N2C[C@@H]2O1,52.6